Substituent effects on [R]CCCl with hydrogen cyanide, calculated (gas phase, no zero-point energy; relative to separate molecules; closed-shell steps only; lowest routes found; machine-learned potential, ±0.5 kcal/mol)

R = bromo: C#N.ClCCBr → Cl/C=N\CCBr

R,barrier / kcal/mol,reaction energy / kcal/mol
4-(trifluoromethyl)phenyl,69,-7
H,66,-7
methyl,68,-7
carboxy,71,-7
oxiranyl,70,-7
bromo,73,-7